Reactions found by calculation (gas phase, no zero-point energy; relative to the pair in contact; products in contact; ±4 kJ/mol)

[N-]=[N+]=[C-:1]c1ccc(Cl)cc1.[OH:2][OH:3]>>[N-]=N[C:1](c1ccc(Cl)cc1)=[O:2].[OH2:3]
broken H4–O2, O2–O3; formed C1–O2, H4–O3
barrier 81 kJ/mol   energy change -307 kJ/mol

Clc1ccc([C-:1]=[N+]=[N-:2])cc1.[OH:3][OH:4]>>Clc1ccc([CH:1](N=[NH:2])[O:4][O-:3])cc1
broken H5–O3, O4–H6; formed C1–O4, C1–H6, N2–H5
barrier 142 kJ/mol   energy change 8 kJ/mol